Computed reactions and barriers (electronic energies, gas phase; products in contact; machine-learned potential, ±0.5 kcal/mol)

CCC1=C[N:1](C)[CH2:2]1>>CCC(/C=[N:1]/C)=[CH2:2]
broken N1-C2
energy change -22.3 kcal/mol; activation energy 29.4 kcal/mol

CC([N+](=O)[O-:2])=[NH2+:1]>>CC([N+](=O)[OH:2])=[NH:1]
broken N1-H3; formed O2-H3
energy change 11.3 kcal/mol; activation energy 14.2 kcal/mol

C[C:1](=[NH2+])[N+:2]([O-])=[O:3]>>C[C:1](N)=[O:3].[O+]#[N:2]
broken C1-N2, N2-O3; formed C1-O3
energy change -36.8 kcal/mol; activation energy 31.1 kcal/mol

[NH2+]=C([N+](=O)[O-:2])[CH3:1]>>NC([N+](=O)[OH:2])=[CH2:1]
broken C1-H3; formed O2-H3
energy change 12.9 kcal/mol; activation energy 38.5 kcal/mol